[1,4] shift of a group, calculated (gas phase, no zero-point energy; closed-shell steps only; from a machine-learned potential, ±0.6 kcal/mol)

reaction energy in kcal/mol
- [N-]=[N+]=NC(=O)CCCl → O=C=N/N=N\CCCl: 18.2
- COC(=O)CC(=O)N=[N+]=[N-] → COC(=O)C/N=N\N=C=O: 18.7
- CS(=O)(=O)c1cnn[nH]1 → C[n+]1ncc(S(=O)[O-])[nH]1: 26.1
- C=[N+]=C=C(C)[O-] → CCN=C=C=O: 5.8
- CCCC(=O)N=[N+]=[N-] → CCC/N=N\N=C=O: 17.3
- COCCC(=O)N=[N+]=[N-] → COCC/N=N\N=C=O: 18.1
- CCC(=O)N=[N+]=[N-] → CC/N=N\N=C=O: 17.5
- [N-]=[N+]=NC(=O)CC=O → O=C=N/N=N\CC=O: 18.2
- CC(C)(C)CC(=O)N=[N+]=[N-] → CC(C)(C)C/N=N\N=C=O: 16.0
- CC(=O)CC(=O)N=[N+]=[N-] → CC(=O)C/N=N\N=C=O: 18.1
- C/C=C(/C)NSCl → C/C(=[NH+]\[S-])C(C)Cl: 2.7
- [N-]=[N+]=NC(=O)CCl → O=C=N/N=N\CCl: 16.7